Loss of hydrogen chloride, calculated barrier and reaction energy (gas phase, electronic energies; products apart; closed-shell steps only)

(barrier, reaction energy; kJ/mol)
- CCC(CC)=NCCl → C=N/C(=C/C)CC.Cl: 172 ± 2, +77 ± 2
- CCC(C)(Cl)CCP → C=C(CC)CCP.Cl: 209 ± 2, +89 ± 2
- CCC1=CCC(Cl)(N=O)C1 → CCC1=CC=C(N=O)C1.Cl: 247 ± 9, +40 ± 3
- CCC1=CCC(Cl)(N=O)C1 → CCC1=CCC(N=O)=C1.Cl: 247 ± 9, +42 ± 3
- C/C(Cl)=C(/O)CCO → C=C=C(O)CCO.Cl: 269 ± 2, +154 ± 2
- CC(O)SCl → CC1OS1.Cl: 276 ± 9, +142 ± 2